Calculated reaction path (electronic energies, gas phase; machine-learned potential, ±3 kJ/mol)

CCC(S)C(=O)C(N)(N)Cl → CCC(S)C(=O)C(N)=[NH2+].[Cl-] (dissociation)

Reactant (Å):
C -1.31 -2.56 -1.12
C -1.13 -1.05 -1.11
C 0.13 -0.62 -0.36
S 1.69 -1.17 -1.14
C 0.20 0.89 -0.25
O -0.06 1.61 -1.18
C 0.59 1.51 1.09
N 0.84 2.86 0.97
N 1.55 0.83 1.84
Cl -1.22 1.19 1.94
H -2.22 -2.83 -1.65
H -1.39 -2.95 -0.10
H -0.47 -3.06 -1.60
H -1.97 -0.57 -0.61
H -1.08 -0.66 -2.12
H 0.15 -1.07 0.63
H 1.52 -0.45 -2.26
H 0.28 3.28 0.24
H 0.78 3.37 1.83
H 1.90 1.39 2.60
H 1.23 -0.06 2.18

Transition state (Å), 33 kJ/mol above it:
C -1.54 -2.39 -1.03
C -1.18 -0.92 -1.21
C 0.01 -0.51 -0.37
S 1.57 -1.37 -0.78
C 0.30 0.96 -0.47
O -0.05 1.68 -1.38
C 0.96 1.60 0.75
N 0.46 2.75 1.11
N 1.94 1.01 1.39
Cl -0.50 0.52 3.02
H -2.43 -2.64 -1.61
H -1.75 -2.61 0.02
H -0.73 -3.04 -1.36
H -2.02 -0.30 -0.91
H -0.98 -0.70 -2.26
H -0.16 -0.73 0.69
H 1.74 -0.79 -1.97
H -0.37 3.06 0.63
H 0.55 3.03 2.08
H 1.97 1.16 2.39
H 2.21 0.10 1.06

Product (Å), at -32 kJ/mol:
C -1.48 -2.49 -1.57
C -1.18 -1.00 -1.51
C -0.15 -0.66 -0.44
S 1.51 -1.34 -0.78
C -0.01 0.83 -0.24
O -0.39 1.63 -1.06
C 0.59 1.36 1.06
N 0.28 2.59 1.36
N 1.33 0.62 1.84
Cl 1.88 2.71 3.84
H -2.20 -2.70 -2.36
H -1.89 -2.85 -0.63
H -0.58 -3.07 -1.79
H -2.09 -0.45 -1.29
H -0.82 -0.64 -2.47
H -0.42 -1.12 0.51
H 1.80 -0.50 -1.79
H -0.27 3.12 0.70
H 0.71 2.98 2.23
H 1.70 1.10 2.70
H 1.69 -0.25 1.49

Bond lengths, start to saddle to product (Å; atoms in order): C7-Cl10 2.03, 2.91, 3.35


CC(C)C#CC(N)=O → CC(C)C#CC(=N)O ([1,3] hydrogen shift)

Reactant (Å):
C -2.31 -0.15 0.06
C -1.03 -0.84 -0.40
C -0.67 -2.02 0.51
C 0.07 0.13 -0.44
C 0.96 0.95 -0.48
C 2.00 1.96 -0.56
N 3.02 1.78 0.32
O 1.96 2.88 -1.35
H -2.21 0.20 1.09
H -2.55 0.70 -0.57
H -3.15 -0.85 0.03
H -1.18 -1.20 -1.41
H -1.48 -2.75 0.50
H 0.24 -2.51 0.18
H -0.53 -1.67 1.53
H 3.02 1.00 0.95
H 3.78 2.44 0.32

Transition state (Å), 192 kJ/mol above it:
C -2.32 -0.11 0.02
C -1.04 -0.83 -0.42
C -0.77 -2.06 0.45
C 0.09 0.09 -0.39
C 1.02 0.86 -0.35
C 2.12 1.77 -0.31
N 3.17 1.74 0.47
O 2.23 2.80 -1.07
H -2.22 0.23 1.05
H -2.52 0.76 -0.60
H -3.17 -0.79 -0.04
H -1.17 -1.15 -1.45
H -1.61 -2.75 0.39
H 0.13 -2.58 0.13
H -0.64 -1.76 1.49
H 3.34 1.04 1.17
H 3.31 2.80 -0.30

Product (Å), at 45 kJ/mol:
C -2.27 -0.11 0.06
C -0.99 -0.84 -0.38
C -0.73 -2.07 0.49
C 0.15 0.08 -0.34
C 1.08 0.85 -0.29
C 2.21 1.74 -0.21
N 3.19 1.64 0.58
O 2.14 2.75 -1.10
H -2.17 0.23 1.09
H -2.46 0.75 -0.57
H -3.12 -0.79 0.00
H -1.11 -1.16 -1.41
H -1.57 -2.75 0.43
H 0.17 -2.59 0.17
H -0.60 -1.77 1.53
H 3.10 0.83 1.18
H 2.94 3.27 -0.96

Changing bonds at start, saddle and product (Å; atoms numbered as listed): N7-H17 1.00, 1.32, 2.25; O8-H17 2.50, 1.33, 0.97